Easiest reactions found, calculated (gas phase, electronic energies; products apart; closed-shell steps only; from a machine-learned potential)

Reactant: CSC1(N=O)C=CC1
Product: C=C/C=C(\N=O)SC
Reaction energy: -8 ± 1 kcal/mol
Barrier: 30 ± 1 kcal/mol

Reactant: CSC1(N=O)C=CC1
Product: C=C/C=C(/N=O)SC
Reaction energy: -11 ± 1 kcal/mol
Barrier: 36 ± 2 kcal/mol

Reactant: CSC1(N=O)C=CC1
Product: C=S.O=NC1=CCC1
Reaction energy: 29 ± 1 kcal/mol
Barrier: 47 ± 1 kcal/mol

Reactant: CSC1(N=O)C=CC1
Product: CS[C@@]12C=C[C@@H]1N2O
Reaction energy: 21 ± 1 kcal/mol
Barrier: 51 ± 1 kcal/mol


Reactant: CN[C@@]1(CN)ONC[C@@]1(C)N
Product: C/N=C(\CN)C(C)(N)CNO
Reaction energy: 12 ± 1 kcal/mol
Barrier: 52 ± 1 kcal/mol


Reactant: O=C[Si@@H](F)C1([C@@H]([SiH3])S)CC1
Product: F[Si@@H]1CO[SiH2][C@@H](S)C12CC2
Reaction energy: -45 ± 1 kcal/mol
Barrier: 39 ± 1 kcal/mol

Reactant: O=C[Si@@H](F)C1([C@@H]([SiH3])S)CC1
Product: O=C[SiH](F)C1(C[SiH2]S)CC1
Reaction energy: -28 ± 1 kcal/mol
Barrier: 61 ± 1 kcal/mol


Reactant: C=C1OC(C)CC1(C)C
Product: C=CCC(C)(C)C(C)=O
Reaction energy: 4 ± 1 kcal/mol
Barrier: 57 ± 1 kcal/mol

Reactant: C=C1OC(C)CC1(C)C
Product: C=CCC(C)(C)C(=C)O
Reaction energy: 15 ± 1 kcal/mol
Barrier: 67 ± 1 kcal/mol

Reactant: C=C1OC(C)CC1(C)C
Product: CC1CC(=O)C(C)(C)C1
Reaction energy: -16 ± 1 kcal/mol
Barrier: 84 ± 2 kcal/mol

Reactant: C=C1OC(C)CC1(C)C
Product: C#CC(C)(C)CC(C)O
Reaction energy: 29 ± 1 kcal/mol
Barrier: 86 ± 1 kcal/mol